Loss of methanol, calculated (gas phase, no zero-point energy; products apart; closed-shell steps only; machine-learned potential)

(barrier, reaction energy; kcal/mol)
- CNC(C)(CF)N(C)OC → C=NC(C)(CF)NC.CO: 58 ± 1, -17 ± 1
- C=C=C(OC)C(C)C(C)C → C=C=C=C(C)C(C)C.CO: 83 ± 1, 23 ± 1
- C=C(/C(P)=C/OC)C(C)(C)C → C=C(C1=[PH]=C1)C(C)(C)C.CO: 76 ± 2, 26 ± 1
- CCN(S)C(CN)OC → CCN(S)/C=C/N.CO: 65 ± 1, 17 ± 1
- C[C@](N)(F)CO[C@@H](F)CCO → C=C(F)OCC(C)(N)F.CO: 97 ± 2, 30 ± 1
- CO[C@]1(N)CO[C@@H]1C → CC1OCC1=N.CO: 60 ± 1, 17 ± 1